Calculated reaction energies (gas phase, electronic energies; reactants and products apart; from a machine-learned potential, ±2 kJ/mol)

Reactant: C=C1C[SiH2]CNN1S
Product: C=C1C[SiH2]C[NH2+]N1[S-]
Reaction energy: 91 kJ/mol

Reactant: C=C1C[SiH2]CNN1S
Product: C/C(C[SiH2]C=N)=N\S
Reaction energy: -85 kJ/mol

Reactant: C=C1C[SiH2]CNN1S
Product: C=C(C[SiH2]C=N)NS
Reaction energy: -62 kJ/mol

Reactant: C/N=C(\O)C(=C=C=O)NN
Product: C/N=C([O-])/C(C=C=O)=[NH+]\N
Reaction energy: 22 kJ/mol

Reactant: NC#CN=S.O=CS
Product: N=CC#[N+][S-].OC=S
Reaction energy: -116 kJ/mol

Reactant: NC#CN=S.O=CS
Product: N[C@]1(C#[N+][S-])O[C@@H]1S
Reaction energy: -107 kJ/mol